Calculated reactions (gas phase, electronic energies; relative to separate molecules; closed-shell steps only)

ClCc1cc[c:2](C2CC2)[nH:1]1>>ClCC1=[N:1][CH:2](C2CC2)C=C1
broken N1–H3; formed C2–H3
ΔE +64 ± 3 kJ/mol   barrier 206 ± 3 kJ/mol

ClC[c:1]1ccc(C2CC2)[nH:2]1>>ClC[CH:1]1C=CC(C2CC2)=[N:2]1
broken N2–H3; formed C1–H3
ΔE +49 ± 3 kJ/mol   barrier 212 ± 3 kJ/mol

ClC[c:1]1ccc([CH:2]2C[CH2:3]2)[nH]1>>ClC[C:1]12C=CC(=[CH:2]C[CH2:3]1)N2
broken C2–C3; formed C1–C3
ΔE +174 ± 3 kJ/mol   barrier 328 ± 3 kJ/mol

ClCc1c[cH:1][c:2](C2C[CH2:3]2)[nH]1>>ClCC1=C[CH2:1][C@:2]2(N1)[C@@H]1C[C@@H:3]12
broken C3–H4; formed C1–H4, C2–C3
ΔE +175 ± 3 kJ/mol   barrier 344 ± 3 kJ/mol

ClC[c:1]1cc[c:2](C2C[CH2:3]2)[nH]1>>ClC[C@H:1]1C=C[C@:2]2(N1)[C@@H]1C[C@@H:3]12
broken C3–H4; formed C1–H4, C2–C3
ΔE +194 ± 3 kJ/mol   barrier 401 ± 3 kJ/mol


C[O+]1[BH2-]C1(C)[CH3:3].N=C1C[O:2][CH2:1]1>>C[O+]1[BH2-]C1(C)[CH2:3][O:2]CC(=N)[CH3:1]
broken C1–O2, C3–H4; formed C1–H4, O2–C3
ΔE -127 ± 3 kJ/mol   barrier 320 ± 9 kJ/mol